Easiest reactions found, calculated (electronic energies, gas phase; reactants and products apart)

reaction, reaction energy, barrier (eV)
CCC/C(N)=N\CC >> CCCC(=N)NCC  -0.10 ± 0.02  1.96 ± 0.02
CN/C(N)=C(/C)C(F)NC >> C/N=C/C(C)=C(/N)NC.F  0.07 ± 0.03  1.07 ± 0.03
CN/C(N)=C(/C)C(F)NC >> C/N=C\C(C)=C(\N)NC.F  0.57 ± 0.03  1.37 ± 0.03
CN/C(N)=C(/C)C(F)NC >> C/N=C(N)/C(C)=C/F.CN  0.66 ± 0.03  1.46 ± 0.03
CN/C(N)=C(/C)C(F)NC >> C/N=C(\N)[C@@H](C)[C@@H](F)NC  -0.54 ± 0.03  2.22 ± 0.03
CN/C(N)=C(/C)C(F)NC >> C[N-]/C([NH3+])=C(/C)C(F)NC  1.94 ± 0.03  2.31 ± 0.03
C/C=C(/N=O)SC >> CSC1=NOC1C  -0.36 ± 0.02  1.20 ± 0.02
C/C=C(/N=O)SC >> C=[S+]/C(=C\C)[N-]O  1.51 ± 0.02  1.75 ± 0.02
C/C=C(/N=O)SC >> CC(C#N)S(C)=O  -1.93 ± 0.02  2.33 ± 0.09
C/C=C(/N=O)SC >> C/C=C(\[S-])[N+](C)=O  0.57 ± 0.09  2.36 ± 0.02
C/C=C(/N=O)SC >> C.C=CC(=S)N=O  0.84 ± 0.09  2.98 ± 0.02
CNCC1CC(C)=C1N >> C=C(C)/C(N)=C/CNC  -0.29 ± 0.03  1.69 ± 0.03
CNCC1CC(C)=C1N >> C=C(C)/C(N)=C\CNC  -0.08 ± 0.03  1.79 ± 0.03
CNCC1CC(C)=C1N >> C=NC.CC1CC=C1N  1.04 ± 0.03  2.30 ± 0.03
CNCC1CC(C)=C1N >> CNCCCC(C)=C=N  0.23 ± 0.03  4.03 ± 0.03
CNCC1CC(C)=C1N >> C=C=C(N)C(C)CNC  0.49 ± 0.03  4.64 ± 0.03
SC1(Cl)CNCN=N1 >> [S-]C1(Cl)CNCN=[NH+]1  0.57 ± 0.02  1.05 ± 0.02
SC1(Cl)CNCN=N1 >> Cl.SC12CN1CN=N2  0.83 ± 0.02  1.47 ± 0.02
SC1(Cl)CNCN=N1 >> Cl.S=C1CNCN=N1  0.57 ± 0.02  1.68 ± 0.02
SC1(Cl)CNCN=N1 >> ClC1=NN=CNC1.S  0.05 ± 0.02  2.04 ± 0.02
SC1(Cl)CNCN=N1 >> Cl.SC1=NN=CNC1  -0.19 ± 0.02  2.23 ± 0.02
C=C(N)C(=O)OCC >> C=C.C=C(N)C(=O)O  0.80 ± 0.02  2.31 ± 0.02
C=C(N)C(=O)OCC >> C=C=N.CCO.[C-]#[O+]  2.11 ± 0.03  3.41 ± 0.02
FOCOOCl.NC1=C(CCl)NO1 >> N[C@@]1(OOCOF)ON[C@@]1(Cl)CCl  -2.88 ± 0.04  0.92 ± 0.10
C=CC=C=C=S.NB1CC=C1Cl >> NB1C[C@@H]2C(=C=S)C=CC[C@]12Cl  -2.37 ± 0.04  0.47 ± 0.04
C=CC=C=C=S.NB1CC=C1Cl >> C=C[C@@H]1C#CS[C@H]2CB(N)[C@]21Cl  -0.08 ± 0.04  0.92 ± 0.04
C=CC=C=C=S.NB1CC=C1Cl >> C=C[C@@H](C=C=S)[C@@]1(Cl)C=CB1N  -1.20 ± 0.04  1.16 ± 0.04
C=CC=C=C=S.NB1CC=C1Cl >> C=CC=C=C(S)C1(Cl)C=CB1N  -0.95 ± 0.04  1.18 ± 0.04
C=CC=C=C=S.NB1CC=C1Cl >> C[C@@H](C=C=C=S)[C@@]1(Cl)C=CB1N  -0.99 ± 0.04  1.26 ± 0.04